Computed activation energies (gas phase, no zero-point energy; from a machine-learned potential, ±0.7 kcal/mol)

CNCCN(CO)CO
1. C=O.CNCCNCO; barrier 45.7 kcal/mol  (loss of formaldehyde)
2. C=CN(CO)CO.CN; barrier 73.0 kcal/mol  (loss of methylamine)